Calculated reactions, lowest barriers found (electronic energies, gas phase; products apart; machine-learned potential)

Reactions of CC(S)C1=CC[SiH2]C1

| product | barrier (kcal/mol) | reaction energy (kcal/mol) | kind |
|---|---|---|---|
| C[C@@H]1S[C@]12CC[SiH2]C2 | 51.8 ± 0.6 | -1.9 ± 0.6 |  |
| C[C@@H]1S[C@H]2C[SiH2]C[C@H]12 | 61.8 ± 2.1 | +8.2 ± 0.6 |  |
| C/C=C1\C=C[SiH2]C1.S | 64.1 ± 0.7 | +17.9 ± 0.6 | loss of hydrogen sulfide |